Loss of water, calculated (gas phase, no zero-point energy; products apart; closed-shell steps only; machine-learned potential, ±0.6 kcal/mol)

barrier, reaction energy in kcal/mol
- OCCPC1CC1 → C=CPC1CC1.O: 66.5, 12.7
- N#C[C@H]1C=CC[C@H]1O → N#CC1C=CC=C1.O: 68.0, 11.2
- C=C(O)[SiH2]OC(Cl)NC → C#C[SiH2]OC(Cl)NC.O: 78.8, 19.3
- O[C@]1(F)CCC[C@@H]1Cl → FC1=CCCC1Cl.O: 79.8, 23.8
- C=CB(C)/C(N)=C/CO → C=C=C(N)B(C)C=C.O: 82.7, 23.5